Isomers, calculated energies in kcal/mol (gas phase, electronic energies; best shapes found; ±0.6 kcal/mol)

CCCC(CO)C(C)=N < CCC/C(CO)=C(/C)N < CCC[C@@]1([C@H](C)N)CO1 < [CH2-]/C([NH3+])=C(\CO)CCC
0.0, 2.9, 16.7, 65.8